Addition: 6 computed examples (gas phase, electronic energies; relative to separate molecules; closed-shell steps only; machine-learned potential, ±0.8 kcal/mol)

(barrier; kcal/mol)
CC(C=O)C=O.FC1=NC1Br → C/C(C=O)=C/O[C@]1(F)N[C@@H]1Br: 29.4
C#CP1CCC1.C/N=N/CNC → C[N-]N(C=C=[P+]1CCC1)CNC: 29.7
C/N=C/P.OC(O)CS → CN[C@H](P)O[C@@H](O)CS: 36.9
C=C(C)CCCl.N#CCOC#N → C=C(CCCl)C/N=C/COC#N: 39.2
C#CC(=C)C#C.N#CC(=N)O → C#CC(=C)/C=C/OC(=N)C#N: 58.5
C=C/C=C(\O)F.FCCNCS → C[C@H](/C=C(\O)F)[C@@H](F)CNCS: 88.5